Computed reactions and their energies (gas phase, electronic energies; products apart; machine-learned potential, ±0.4 kcal/mol)

reactant: C=C=C(C)C1(C)C=CCO1
product: CC#CCC1C=C(C)OC1
reaction energy: -6.4 kcal/mol

reactant: C=C=C(C)C1(C)C=CCO1
product: C=C[C@@]1(C)[C@H]2C=CO[C@]21C
reaction energy: -6.9 kcal/mol

reactant: C=C=C(C)C1(C)C=CCO1
product: C#C[C@@]1(C)[C@H]2CCO[C@]21C
reaction energy: +9.2 kcal/mol

reactant: C=C=C(C)C1(C)C=CCO1
product: CC#CC.Cc1ccco1
reaction energy: -0.5 kcal/mol

reactant: C=C=C(C)C1(C)C=CCO1
product: C.C=C=C(C)c1ccco1
reaction energy: -2.3 kcal/mol